Addition, calculated (electronic energies, gas phase; relative to separate molecules; closed-shell steps only; machine-learned potential)

(barrier, reaction energy; kJ/mol)
CN(C)C=O.NN → CN(C)C(O)NN: 163 ± 2, 0 ± 2
CC(=O)O.O=CC=O → C=C(O)OC(O)C=O: 146 ± 1, 52 ± 1
NC(=O)c1ccco1.O=[O+][O-] → N=C(OOOO)c1ccco1: 117 ± 3, 91 ± 3
O=CF.O=CO → O=C(O)C(O)F: 351 ± 2, -36 ± 2
CC#Cc1ccco1.Cl → CC#CC1(Cl)CC=CO1: 155 ± 3, 18 ± 3
O=CS.c1ccncc1 → O=C(S)C1C=CCC=N1: 212 ± 3, 14 ± 3
Br.N#CC=O → N=C=COBr: 239 ± 9, 194 ± 2
BC.Clc1ccc(-c2ccco2)cc1 → CBC1C=C(c2ccco2)CC=C1Cl: 165 ± 4, -15 ± 4
CN.O=C[SiH3] → CNC(O)[SiH3]: 91 ± 2, -72 ± 1
C=CO.NC=O → NCOCC=O: 269 ± 2, 24 ± 2